Easiest reactions found, calculated (electronic energies, gas phase; relative to separate molecules; products apart, ions in contact; closed-shell steps only)

From C[C@@H]1[C@@H](/C=C/Cl)CN1CO
- C=O.C[C@H]1NC[C@@H]1/C=C/Cl: reaction energy 20.9 ± 0.7 kcal/mol, activation energy 41.7 ± 0.7 kcal/mol
- C=CN(CO)C/C=C/CCl: reaction energy -2.4 ± 0.7 kcal/mol, activation energy 60.8 ± 0.7 kcal/mol
- C/C=C/C=C/Cl.C=NCO: reaction energy 14.7 ± 0.7 kcal/mol, activation energy 65.7 ± 2.1 kcal/mol
- C[C@@H]1[C@H]2C[C@@H](Cl)OCN1C2: reaction energy -7.8 ± 0.7 kcal/mol, activation energy 74.1 ± 0.7 kcal/mol

* * *

From C#COCC(C)C=C
- C=C=O.C=CC(=C)C: reaction energy -23.0 ± 0.3 kcal/mol, activation energy 33.8 ± 0.3 kcal/mol
- C=[C-]/[O+]=C\C(C)C=C: reaction energy 38.0 ± 0.4 kcal/mol, activation energy 66.5 ± 0.3 kcal/mol
- C=CC1COC(=C)C1: reaction energy -43.3 ± 0.3 kcal/mol, activation energy 72.2 ± 2.0 kcal/mol
- C=C(C)[C@@H]1C[C@@H]1C=O: reaction energy -38.3 ± 0.3 kcal/mol, activation energy 82.0 ± 0.4 kcal/mol

* * *

From CN1C(=S)COC1O
- CN(C=O)C(=S)CO: reaction energy 4.9 ± 0.6 kcal/mol, activation energy 46.0 ± 0.6 kcal/mol
- C/N=C(\S)COC=O: reaction energy 9.4 ± 0.6 kcal/mol, activation energy 50.9 ± 0.6 kcal/mol
- CNC(=S)COC=O: reaction energy -2.8 ± 0.6 kcal/mol, activation energy 55.2 ± 0.6 kcal/mol
- CN1C(S)=COC1O: reaction energy 21.6 ± 0.6 kcal/mol, activation energy 67.0 ± 0.6 kcal/mol
- CSC1=NC(O)OC1: reaction energy 6.4 ± 0.6 kcal/mol, activation energy 70.9 ± 0.6 kcal/mol
- C=C(S)N(C)C(=O)O: reaction energy -0.4 ± 0.6 kcal/mol, activation energy 82.3 ± 0.6 kcal/mol

* * *

From CCC(C)(CN)/C(C)=N/CO
- C=O.CCC(C)(CN)C(C)=N: reaction energy 16.5 ± 0.8 kcal/mol, activation energy 44.1 ± 0.8 kcal/mol
- C.CCC1(C)CN/C1=N\CO: reaction energy 13.0 ± 0.8 kcal/mol, activation energy 98.9 ± 0.8 kcal/mol

* * *

From C/N=C(\S)C(C)C
- C=NC(=S)C(C)C.[H][H]: reaction energy 34.0 ± 0.5 kcal/mol, activation energy 53.6 ± 0.5 kcal/mol
- CNC(S)=C(C)C: reaction energy 8.9 ± 0.5 kcal/mol, activation energy 68.7 ± 0.5 kcal/mol
- CCC.CN=C=S: reaction energy 6.3 ± 0.5 kcal/mol, activation energy 76.2 ± 0.5 kcal/mol

* * *

From C[C@H]1[C@]2(N)S[C@]12N
- C/C=C(\N)C(N)=S: reaction energy -47.1 ± 0.5 kcal/mol, activation energy 19.3 ± 0.5 kcal/mol

* * *

From C[SiH2]N1CC(N)C(Cl)=N1
- C[SiH2][NH+]1CC(N)=C(Cl)[N-]1: reaction energy 40.8 ± 0.6 kcal/mol, activation energy 59.6 ± 0.6 kcal/mol
- C/[SiH]=[N+]1/C[C@@H](N)[C@@H](Cl)[N-]1: reaction energy 32.3 ± 2.1 kcal/mol, activation energy 63.4 ± 0.7 kcal/mol
- C[SiH2]n1ccc(Cl)n1.N: reaction energy -12.8 ± 0.6 kcal/mol, activation energy 64.6 ± 0.6 kcal/mol
- C[Si@@H]1N=C(Cl)[C@H](N)CN1: reaction energy -44.0 ± 0.6 kcal/mol, activation energy 72.0 ± 2.1 kcal/mol
- C[SiH2]N1CC(N)(Cl)C=N1: reaction energy -3.4 ± 0.6 kcal/mol, activation energy 75.7 ± 2.1 kcal/mol
- C[SiH-]N1CC(N)C(Cl)=[NH+]1: reaction energy 59.5 ± 2.1 kcal/mol, activation energy 77.2 ± 2.1 kcal/mol
- C[SiH2]/N=N/C(Cl)=C(\C)N: reaction energy 12.1 ± 0.6 kcal/mol, activation energy 86.1 ± 0.6 kcal/mol
- C[SiH2]N1C[C@@H]2N[C@]2(Cl)N1: reaction energy 28.5 ± 0.6 kcal/mol, activation energy 88.9 ± 0.7 kcal/mol

* * *

From C=CC(C)C#CC(C)C
- CC(C)=C=C1[C@@H](C)[C@@H]1C: reaction energy 11.7 ± 0.4 kcal/mol, activation energy 53.5 ± 0.4 kcal/mol
- CC(C)=C=C1[C@@H](C)[C@H]1C: reaction energy 12.6 ± 0.4 kcal/mol, activation energy 53.9 ± 0.4 kcal/mol
- CC1=CCC(C(C)C)=C1: reaction energy -35.6 ± 0.4 kcal/mol, activation energy 67.6 ± 0.4 kcal/mol
- C#C.CC=C=CC(C)C: reaction energy 39.3 ± 0.4 kcal/mol, activation energy 70.8 ± 0.4 kcal/mol
- C/C=C(/C)C#CC(C)C: reaction energy -7.1 ± 0.4 kcal/mol, activation energy 85.0 ± 0.4 kcal/mol

* * *

From C/C=C\CBr
- Br.C=CC=C: reaction energy 18.4 ± 0.4 kcal/mol, activation energy 40.6 ± 0.4 kcal/mol
- C=CC(C)Br: reaction energy -0.9 ± 0.3 kcal/mol, activation energy 45.4 ± 2.0 kcal/mol
- Br.CC1=CC1: reaction energy 49.8 ± 0.4 kcal/mol, activation energy 76.4 ± 0.6 kcal/mol
- CC/C=C/Br: reaction energy 1.6 ± 0.3 kcal/mol, activation energy 83.1 ± 0.4 kcal/mol

* * *

From C/C(=N\OC1(Cl)[SiH2]S1)ON
- C/C(=N\OC(=S)[SiH2]Cl)ON: reaction energy -33.1 ± 0.7 kcal/mol, activation energy 22.6 ± 0.7 kcal/mol
- C/C(ON)=[N+](\[O-])[SiH2]C(=S)Cl: reaction energy 4.1 ± 0.7 kcal/mol, activation energy 24.0 ± 0.7 kcal/mol
- C/C(=N\[SiH2]SC(=O)Cl)ON: reaction energy -81.7 ± 0.7 kcal/mol, activation energy 29.1 ± 0.7 kcal/mol

* * *

From C1CC2(CC2)O1.CN1C=C1OP
- C/N=C(\C[C@@H]1C[C@@]12CCO2)OP: reaction energy -93.2 ± 0.8 kcal/mol, activation energy 18.5 ± 2.2 kcal/mol

* * *

From CCC(C)C=S.OC1ON=C1S
- CC[C@@H](C)[C@H](S)N1O[C@@H](O)C1=S: reaction energy -26.9 ± 0.8 kcal/mol, activation energy 14.5 ± 0.8 kcal/mol
- CCC(C)C=[SH+].OC1ON=C1[S-]: reaction energy 14.5 ± 0.8 kcal/mol, activation energy 17.9 ± 0.8 kcal/mol